Addition: 15 computed examples (gas phase, electronic energies; relative to separate molecules; closed-shell steps only; machine-learned potential)

reaction energy, barrier in eV
COC(=O)/C=C/NC(C)=O.Cl → COC(O)(Cl)/C=C/NC(C)=O: 0.47 ± 0.03, 0.87 ± 0.03
CCO.COC(=O)/C=C\C(F)(F)F → CCOC(CC(=O)OC)C(F)(F)F: -0.95 ± 0.04, 2.05 ± 0.04
COC(=O)/C=C\C=O.F → COC(=O)/C=C\C(O)F: -0.44 ± 0.03, 1.60 ± 0.03
C=CC(=O)OC.CS → C=CC(O)(OC)SC: 0.28 ± 0.02, 1.72 ± 0.02
COC(=O)/C=C/CC#N.Oc1ccccc1 → COC(=O)[C@H](/C=C/C#N)[C@@]1(O)C=CC=CC1: 0.48 ± 0.05, 1.93 ± 0.05
C=C=CNN.NC1=C(O)CC1 → C#C[C@H](NN)[C@@]1(O)CC[C@@H]1N: -1.04 ± 0.03, 1.68 ± 0.03
C#N.CC#C/C=C/C(=O)OC → CC#CC=C=C(OC)OC=N: 1.69 ± 0.03, 2.71 ± 0.03
C=CC/C=C/C(=O)OC.CO → COCCC/C=C/C(=O)OC: -0.77 ± 0.02, 2.51 ± 0.02
COC(=O)/C=C/O.c1cc[nH]c1 → COC(=O)/C=C/OC1CC=CN1: 0.16 ± 0.04, 1.67 ± 0.04
Br.COC(=O)/C=C/C(=O)O → CO/C(O)=C/C(Br)C(=O)O: 0.20 ± 0.03, 0.57 ± 0.03
Br.COC(=O)/C=C/CC(C)=O → COC(=O)CC(Br)CC(C)=O: -0.89 ± 0.03, 1.45 ± 0.03
C=CC(=O)OC.F → CO/C(O)=C/CF: 0.53 ± 0.02, 1.27 ± 0.02
COC(=O)/C=C/C=O.O=CO → CO/C(O)=C\C(C=O)C(=O)O: 0.11 ± 0.02, 3.59 ± 0.02
C=C(C)/C=C/C(=O)OC.N → COC(=O)/C=C/C(C)CN: -0.36 ± 0.03, 2.24 ± 0.03
C1=CCC=C1.COC(=O)/C=C\Br → COC(=O)C(CBr)C1C=CC=C1: -1.22 ± 0.04, 1.30 ± 0.04